Substituent effects on [R]C1CO1 with cyanide, calculated (gas phase, electronic energies; relative to the pair in contact; lowest routes found; machine-learned potential)

R = bromo: BrC1CO1.[C-]#N → N#CC(Br)C[O-]

barrier, kJ/mol
FC(F)(F)C1CO1.[C-]#N → N#CC(C[O-])C(F)(F)F: 92 ± 3
BrC1CO1.[C-]#N → N#CC(Br)C[O-]: 106 ± 2
FC(F)(F)OC1CO1.[C-]#N → N#CC(C[O-])OC(F)(F)F: 100 ± 3
CS(=O)C1CO1.[C-]#N → CS(=O)C(C#N)C[O-]: 98 ± 2
C1CO1.[C-]#N → N#CCC[O-]: 61 ± 2
ClC1CO1.[C-]#N → N#CC(Cl)C[O-]: 106 ± 2